Calculated reactions, lowest barriers found (gas phase, no zero-point energy; relative to separate molecules; products apart, ions in contact; closed-shell steps only)

**C=C(C[SiH3])CC(C)C#N**

| product | reaction energy (eV) | barrier (eV) | kind |
|---|---|---|---|
| C[C@@H](C#N)C[C@@]1(C)C[SiH2]1 | 0.44 ± 0.03 | 2.57 ± 0.03 |  |
| C=C1C/C(=N\[SiH3])C(C)C1 | -0.37 ± 0.03 | 2.92 ± 0.03 |  |
| CC1C/C(=C\[SiH3])CC1=N | 0.01 ± 0.03 | 3.34 ± 0.03 |  |
| C=C(C[SiH3])CC(C)=C=N | 1.13 ± 0.03 | 4.06 ± 0.03 |  |
| C=CCC(=C)C[SiH3].[C-]#[NH+] | 2.04 ± 0.03 | 4.31 ± 0.03 |  |
| C[C@@H]1C[C@@]2(C[SiH3])[C@@H]3[C@@H]1N32 | 1.17 ± 0.03 | 4.69 ± 0.03 |  |

---

**CC(=C=CBr)NCCO**

| product | reaction energy (eV) | barrier (eV) | kind |
|---|---|---|---|
| C#C/C(C)=[NH+]/CCO.[Br-] | 0.26 ± 0.03 | 0.82 ± 0.03 | dissociation |
| CC(/C=C/Br)=N\CCO | -0.72 ± 0.03 | 2.05 ± 0.03 |  |
| CC1NCCO/C1=C\Br | -0.82 ± 0.03 | 3.06 ± 0.03 |  |
| C=CNC(C)=C=CBr.O | 0.41 ± 0.03 | 3.31 ± 0.03 | loss of water |

---

**N=CC1CCO1.NSC1CC1**

| product | reaction energy (eV) | barrier (eV) | kind |
|---|---|---|---|
| N[C@@H](NSC1CC1)[C@@H]1CCO1 | -0.82 ± 0.03 | 1.94 ± 0.03 | addition |

---

**CS(=O)(=O)[C@@H]1CC[C@@H](Cl)C1**

| product | reaction energy (eV) | barrier (eV) | kind |
|---|---|---|---|
| CS(=O)(=O)C1C=CCC1.Cl | 0.83 ± 0.03 | 2.36 ± 0.03 | loss of hydrogen chloride |
| CS(=O)(=O)C1CC=CC1.Cl | 0.83 ± 0.03 | 2.62 ± 0.03 | loss of hydrogen chloride |
| C=S(=O)(O)C1CCC(Cl)C1 | 2.05 ± 0.03 | 2.74 ± 0.03 | [1,3] hydrogen shift |
| CS(=O)(O)=C1CCC(Cl)C1 | 2.12 ± 0.03 | 2.90 ± 0.03 | [1,3] hydrogen shift |
| C=C(Cl)CCC=S(C)(=O)O | 2.80 ± 0.03 | 4.57 ± 0.03 |  |

---

**C=NC1NN1C.CCOC1NO1**

| product | reaction energy (eV) | barrier (eV) | kind |
|---|---|---|---|
| CCOC=O.CN1NC1N1CN1 | -1.42 ± 0.04 | 2.12 ± 0.09 |  |

---

**CCNC(C)(C)CP**

| product | reaction energy (eV) | barrier (eV) | kind |
|---|---|---|---|
| CC(C)=CP.CCN | 0.72 ± 0.02 | 2.64 ± 0.02 |  |
| C=C(C)CP.CCN | 0.76 ± 0.02 | 3.03 ± 0.02 |  |
| C=C(C)NCC.CP | 0.67 ± 0.02 | 3.38 ± 0.03 |  |
| C=P.CCNC(C)C | 1.05 ± 0.02 | 3.41 ± 0.02 |  |
| CCN=C(C)C.CP | 0.56 ± 0.02 | 3.48 ± 0.02 |  |

---

**Br[C@@H]1CC[C@@H](Oc2ccccc2)C1**

| product | reaction energy (eV) | barrier (eV) | kind |
|---|---|---|---|
| BrC1C=CCC1.O=C1C=CC=CC1 | 1.45 ± 0.04 | 2.41 ± 0.04 |  |
| Br[C@@H]1CC[C@H]2OC3=CCC=C[C@H]3[C@@H]12 | 0.61 ± 0.04 | 4.40 ± 0.04 |  |
| O=C1CCC(Br)C1.c1ccccc1 | 0.15 ± 0.04 | 4.48 ± 0.04 |  |

---

**N/C=C1\CCS1.NCC1C=NO1**

| product | reaction energy (eV) | barrier (eV) | kind |
|---|---|---|---|
| N[C@@H](NC[C@@H]1C=NO1)[C@H]1CCS1 | -0.77 ± 0.04 | 2.69 ± 0.04 | addition |